Hydrogen shift, calculated (electronic energies, gas phase; closed-shell steps only; from a machine-learned potential)

barrier, reaction energy in eV
- C=C1CC2(C)C=C(O1)SC2 → C=C1CC2(C)[CH-][S+]=C(C2)O1: 2.06 ± 0.03, 0.08 ± 0.09
- C=C=C1CCNC1(C)C → C=[C-]C1=CC[NH2+]C1(C)C: 3.00 ± 0.03, 2.48 ± 0.03
- C[C@@H]1CCN[C@H]1F → C[C@@H]1[CH-]C[NH2+][C@H]1F: 3.64 ± 0.02, 3.34 ± 0.02
- CC(Cl)/N=C/C1=NNCN1 → CC(Cl)/N=C/[C-]1N=NC[NH2+]1: 2.82 ± 0.03, 1.43 ± 0.03
- C=CB1CSCC1O → C=C[B-]1=C(O)C[SH+]C1: 2.19 ± 0.03, 1.86 ± 0.03
- C1CC2(CCO2)CN1 → [CH-]1C[OH+]C12CCNC2: 3.95 ± 0.02, 3.80 ± 0.02
- CCCC1=NOCC1 → CCCC1=CC[OH+][N-]1: 3.16 ± 0.03, 2.55 ± 0.02
- CC(Cl)/N=C/C1=NNCN1 → CC(Cl)/N=C/[C-]1NNC=[NH+]1: 3.18 ± 0.03, 1.84 ± 0.03
- N#CC1CNNC1=O → N#CC1=C([O-])[NH2+]NC1: 3.39 ± 0.02, 1.29 ± 0.02
- CC(Cl)/N=C/C1=NNCN1 → C[C@@H](Cl)/N=C/[C@H]1[N-]NC=[NH+]1: 2.91 ± 0.03, 1.30 ± 0.03